Computed activation energies (gas phase, electronic energies; relative to separate molecules; closed-shell steps only; from a machine-learned potential)

**CC1=C([C@@H]2[SiH2][C@H]2C)CO[C@H]1C**
* C/C=C(/C)[C@@H](C=O)[C@@H]1[SiH2][C@H]1C, barrier 68 ± 1 kcal/mol

**CC1CN=C(ON)N1**
* CC(N)C/N=C1\NO1, barrier 63 ± 1 kcal/mol
* CC1CN1C(=N)ON, barrier 81 ± 2 kcal/mol
* C.NOC1=NCC=N1, barrier 89 ± 2 kcal/mol
* CC1CNC(ON)=N1, barrier 90 ± 1 kcal/mol

**CC1=NC=C=CC1O**
* C#C/C=N\C(C)=C\O, barrier 24 ± 1 kcal/mol
* C#C/C=C\O.CC#N, barrier 31 ± 1 kcal/mol
* C#CC/N=C(/C)C=O, barrier 45 ± 1 kcal/mol
* C[C@@]12O[C@@H]1C=C1CN12, barrier 55 ± 1 kcal/mol

**C=COC(=C)C.N#CPCl**
* C=C(C)OC(C)N=C=PCl, barrier 19 ± 1 kcal/mol
* C=COC(C)(C)N=C=PCl, barrier 27 ± 1 kcal/mol
* C=COC(C)CP(Cl)C#N, barrier 29 ± 1 kcal/mol
* C=COC(=C)CC(=N)PCl, barrier 34 ± 1 kcal/mol
* C=C(C)OCCN=C=PCl, barrier 37 ± 1 kcal/mol

**CC(=O)CC(O)P**
* CC(=O)CC=P.O, barrier 49 ± 1 kcal/mol
* CC(=O)CC=O.P, barrier 57 ± 1 kcal/mol
* CC(=O)/C=C/P.O, barrier 67 ± 1 kcal/mol
* CC(=O)CC=[PH2]O, barrier 70 ± 1 kcal/mol
* C=C(O)CC(O)P, barrier 71 ± 1 kcal/mol

**FC(F)C1=NCCO1**
* C/C=N\C(=O)C(F)F, barrier 67 ± 1 kcal/mol
* FC(F)=C1NCCO1, barrier 78 ± 1 kcal/mol
* C=O.[CH2-][N+]#CC(F)F, barrier 79 ± 1 kcal/mol
* F.F/C=C1/N=CCO1, barrier 97 ± 1 kcal/mol

**C=C(OC)N(O)S**
* CO/C(C)=[N+](/[O-])S, barrier 29 ± 1 kcal/mol
* COC1(C)SN1O, barrier 36 ± 1 kcal/mol
* C=C(N=S)OC.O, barrier 43 ± 1 kcal/mol
* CO/C(CS)=N\O, barrier 49 ± 1 kcal/mol
* COC1(C)ON1S, barrier 52 ± 1 kcal/mol
* CCC(=O)N(O)S, barrier 70 ± 1 kcal/mol

**C=C(CCC)C(C)([SiH3])S**
* CCC/C(C)=C(\C)S[SiH3], barrier 40 ± 1 kcal/mol
* CCC[C@@]1(C)S[C@]1(C)[SiH3], barrier 49 ± 1 kcal/mol
* CCC[C@@]1(C)S[C@@]1(C)[SiH3], barrier 50 ± 1 kcal/mol
* C=C(CCC)C(C)[SiH2]S, barrier 57 ± 1 kcal/mol
* C=CCCC.CC([SiH3])=S, barrier 58 ± 2 kcal/mol
* C=C.C=C(C)C(C)([SiH3])S, barrier 58 ± 1 kcal/mol
* C=C([SiH3])C(=C)CCC.S, barrier 66 ± 2 kcal/mol

**C#CC1(CN)CN1**
* C#C[C-](CN)[NH+]=C, barrier 48 ± 1 kcal/mol
* C=C=C1CN1.C=N, barrier 61 ± 1 kcal/mol

**C[C@@](O)(NS)[C@@H]1C(=O)[C@H]1O**
* CC(O)(/C=C(/O)C=O)NS, barrier 10 ± 1 kcal/mol
* C/C(O)=[NH+]\[S-].OC1=CC1O, barrier 45 ± 1 kcal/mol

**CCCOC1CS1**
* CCCO/C=C/S, barrier 49 ± 1 kcal/mol
* CCCOCC=S, barrier 50 ± 1 kcal/mol
* C=C(S)OCCC, barrier 61 ± 2 kcal/mol
* SCC1CCCO1, barrier 63 ± 1 kcal/mol
* C=CC.OC1CS1, barrier 72 ± 1 kcal/mol

**C/C=C(\Br)NC.C=C1CC1Cl**
* C/N=C(/Br)[C@@H](C)[C@]1(C)C[C@H]1Cl, barrier 29 ± 1 kcal/mol
* C=C[C@@](Br)(NC)[C@@]1(C)C[C@H]1Cl, barrier 39 ± 1 kcal/mol
* C/C=C(\Br)[NH+](C)C[C-]1CC1Cl, barrier 40 ± 1 kcal/mol
* CC[C@@](Br)(CC1=C[C@H]1Cl)NC, barrier 48 ± 1 kcal/mol